Addition, calculated (gas phase, no zero-point energy; relative to separate molecules; closed-shell steps only; ±0.03 eV)

(reaction energy, barrier; eV)
C=CCC(C)=O.N>>C=CCC(C)(N)O  -0.38  1.37
C=CC(F)(F)F.Nc1ccccc1>>N[C@@H]1C=C[C@@H](/C=C/C(F)(F)F)C=C1  0.65  2.72
C=CBr.Nc1ccccc1>>C=C(Br)C1C=CCC=C1N  0.30  2.56
C=CCF.Oc1ccccc1>>O=C1C=CC=CC1CCCF  -0.30  1.47
C=COc1ccccc1.c1c[nH]cn1>>C1=NC=NC1CCOc1ccccc1  -0.39  2.37
C#N.C=CCC#N>>N#C/C=C/CC=N  -0.44  1.50